Computed reactions and their energies (gas phase, electronic energies; products apart; closed-shell steps only; machine-learned potential)

product, reaction energy (kJ/mol)

CC(=O)[C@H]1C[C@H]1Oc1ccccc1
C/C(O)=C/C=C\Oc1ccccc1	-10 ± 2
CC(=O)/C(C)=C\Oc1ccccc1	-43 ± 2
CC(=O)C1C=C1.O=C1C=CC=CC1	244 ± 2

* * *

CP(C)C1CC1
C=CCP(C)C	-22 ± 2
C/C=C/P(C)C	-30 ± 2
C[PH]1(C)C2CC21	240 ± 2
C1CC1.C=PC	136 ± 2

* * *

N#Cc1ccc(C2CC2)cc1
C/C=C/c1ccc(C#N)cc1	-38 ± 3
C=CCc1ccc(C#N)cc1	-19 ± 3
C=C(C)c1ccc(C#N)cc1	-35 ± 3
C=C/C=C1/C=CC(C#N)=CC1	85 ± 3
N#C[C@@H]1C=C[C@]2(C=C1)[C@H]1C[C@H]12	234 ± 3

* * *

C=C[C@H]1C[C@H]1CC(C)=O
C/C=C\C/C=C/C(C)=O	-35 ± 2
C/C=C/C/C=C/C(C)=O	-40 ± 2
C=C1C[C@@H]2C[C@@H]2CCO1	25 ± 2
C/C=C\C=C\CC(C)=O	-44 ± 2
C=C[C@H]1C[C@H]1/C=C(\C)O	43 ± 2
C=C[C@H]1C[C@H]1CC(=C)O	47 ± 2
C=CC1CC1=C.CC=O	167 ± 2
C[C@@]1(O)CC=C2C[C@H]2C1	55 ± 2

* * *

NC1CC1
CCC=N	-54 ± 1
C=CCN	-19 ± 1
C/C=C/N	-45 ± 1
[NH3+]C1[CH-]C1	304 ± 1
CC1CN1	15 ± 1
N=C1CC1.[H][H]	178 ± 1

* * *

CS[C@H]1C[C@H]1S
CSCCC=S	-32 ± 2
CS/C=C\CS	-33 ± 2
CSC(C)C=S	-47 ± 2
CS/C(C)=C\S	-47 ± 2
C=C(CS)SC	-37 ± 2